Calculated reactions, lowest barriers found (gas phase, electronic energies; reactants and products apart; closed-shell steps only; from a machine-learned potential)

Start: C[C@@H]1O[C@@](F)(Br)CN1N

| product | barrier (kcal/mol) | reaction energy (kcal/mol) |
|---|---|---|
| CC1OC(Br)=CN1N.F | 56.2 ± 0.6 | 22.2 ± 0.6 |

* * *

Start: CC(C)=C(O)[BH2-][N+]1(O)CC1C

| product | barrier (kcal/mol) | reaction energy (kcal/mol) |
|---|---|---|
| CC(C)C(=[OH+])[BH2-][N+]1([O-])CC1C | 31.1 ± 0.8 | 30.2 ± 0.8 |

* * *

Start: C/C(ON)=C(\C)OC[SiH3]

| product | barrier (kcal/mol) | reaction energy (kcal/mol) |
|---|---|---|
| C=[SiH2].CC(=O)C(C)ON | 51.2 ± 0.6 | 13.1 ± 0.6 |
| C[SiH2]O/C(C)=C(/C)ON | 56.5 ± 0.6 | -52.1 ± 0.6 |
| C=C=C(C)ON.OC[SiH3] | 78.2 ± 0.6 | 30.2 ± 0.6 |

* * *

Start: S/N=C1/CCOCN1

| product | barrier (kcal/mol) | reaction energy (kcal/mol) |
|---|---|---|
| SNC1=CCOCN1 | 63.5 ± 0.6 | 9.9 ± 0.6 |
| C=N/C(CCO)=N\S | 63.7 ± 0.6 | 12.8 ± 0.6 |
| C=C/C(=N/S)NCO | 76.1 ± 0.6 | 9.8 ± 0.6 |
| N=C1CCOCN1S | 76.3 ± 2.1 | 1.8 ± 0.6 |
| N=COCC/C=N\S | 84.7 ± 0.6 | 9.8 ± 0.6 |

* * *

Start: CCC(F)C(=S)C(=O)Cl

| product | barrier (kcal/mol) | reaction energy (kcal/mol) |
|---|---|---|
| C=C.O=C(Cl)/C(S)=C/F | 48.9 ± 0.7 | 24.6 ± 0.6 |
| CC/C(F)=C1/SC1(O)Cl | 56.5 ± 2.1 | 22.2 ± 0.6 |
| C/C=C/C(=S)C(=O)Cl.F | 61.2 ± 0.6 | 6.0 ± 0.6 |
| Cl.O=C1CCC(F)C1=S | 65.0 ± 0.6 | 6.2 ± 0.6 |
| O[C@@]1(Cl)CC[C@H](F)C1=S | 84.5 ± 0.6 | -6.1 ± 0.6 |

* * *

Start: C=CC#CPN1OS1.CC1N=C(N)N1

| product | barrier (kcal/mol) | reaction energy (kcal/mol) |
|---|---|---|
| C=C/C=C(\PN1OS1)N1C(N)=NC1C | 37.8 ± 1.0 | -32.5 ± 1.0 |

* * *

Start: CCNC1=C(C)CC(O)C1

| product | barrier (kcal/mol) | reaction energy (kcal/mol) |
|---|---|---|
| CCN[C@@]12C[C@@H](C[C@H]1C)O2 | 49.3 ± 0.7 | 16.5 ± 0.7 |
| CCNC1=C(C)C=CC1.O | 70.7 ± 0.7 | 10.9 ± 0.7 |
| C=C(C)C(CC=O)NCC | 71.2 ± 0.7 | 14.4 ± 0.7 |
| CCNC(CC=O)=C(C)C | 85.5 ± 0.7 | 10.7 ± 0.7 |
| CCN/C(C)=C(\C)CC=O | 86.5 ± 0.7 | 10.0 ± 0.7 |
| CCN[C@@H]1C[C@@H]2C[C@@]1(C)O2 | 89.1 ± 2.2 | 21.1 ± 0.7 |
| CCN=C=C(C)CC(C)O | 104.4 ± 0.7 | 22.2 ± 0.7 |

* * *

Start: C=C(CO)CF.C=CS/C=C\S

| product | barrier (kcal/mol) | reaction energy (kcal/mol) |
|---|---|---|
| C=CS[C@@H](C=S)[C@@](C)(CO)CF | 23.1 ± 0.8 | -24.2 ± 0.8 |
| C=CS[C@@H](C=S)C[C@@H](CO)CF | 25.3 ± 0.8 | -23.2 ± 0.8 |
| C=CS[C@@H](C=S)[C@](C)(CO)CF | 27.0 ± 0.8 | -25.1 ± 0.8 |

* * *

Start: CC#CN1CCC(=N)N1

| product | barrier (kcal/mol) | reaction energy (kcal/mol) |
|---|---|---|
| CC#CN1CCC(N)=N1 | 48.8 ± 0.6 | -9.1 ± 0.6 |
| CC#CN(N)CCC#N | 69.6 ± 0.6 | 0.3 ± 0.6 |

* * *

Start: C=CC(=S)C1(SC)CCNO1

| product | barrier (kcal/mol) | reaction energy (kcal/mol) |
|---|---|---|
| C=C/C(S)=C(/CCN=O)SC | 30.2 ± 0.8 | 14.9 ± 0.8 |
| C=C/C(S)=C1/CCNO1.C=S | 31.8 ± 0.8 | 25.6 ± 0.8 |
| C=C/C(S)=C1\CCNO1.C=S | 36.2 ± 0.8 | 26.0 ± 0.8 |
| C/C=C1\SCSC12CCNO2 | 54.3 ± 0.9 | -18.0 ± 0.8 |

* * *

Start: C=C(OCNC)C(C)(N)Cl

| product | barrier (kcal/mol) | reaction energy (kcal/mol) |
|---|---|---|
| C=C(OCNC)C(C)=N.Cl | 21.5 ± 0.7 | 17.3 ± 0.7 |
| C=NC.CC(=O)C(C)(N)Cl | 32.7 ± 0.7 | 3.7 ± 0.7 |

* * *

Start: C/C=C1\OCC=C(C)S1

| product | barrier (kcal/mol) | reaction energy (kcal/mol) |
|---|---|---|
| C=C[C@@]1(C)SC(=O)[C@H]1C | 36.5 ± 0.6 | -14.3 ± 0.6 |
| CC1=CCO[C@@]12S[C@@H]2C | 58.6 ± 2.1 | -4.5 ± 0.6 |
| C[C-]1[S+]=C2OC[C@@H]1[C@@H]2C | 59.0 ± 0.7 | 51.8 ± 2.1 |
| C=CC(=O)S/C(C)=C\C | 60.7 ± 2.1 | -6.9 ± 0.6 |